COCOCNC(C)=O with 6 partners: lowest calculated barriers found (electronic energies, gas phase; reactants and products apart; closed-shell steps only; machine-learned potential, ±0.03 eV)

| partner | products | barrier (eV) | reaction energy (eV) |
|---|---|---|---|
| hydrogen fluoride | C=NC(C)=O.COCO.F | 1.08 | 1.09 |
| phosphoric acid | C=C(NCOCOC)OP(O)(O)(O)O | 1.66 | 1.12 |
| hydroxylamine | COCOCNC(C)(O)ON | 1.71 | 0.02 |
| 1,3-butadiene | COCOCNC1(C)CC=CCO1 | 2.08 | -0.21 |
| silane | C.CC(=O)NCOCO[SiH3] | 3.59 | -1.90 |
| hydrogen cyanide | C=NN(COCOC)C(C)=O | 3.86 | 0.53 |